Hydrogen shift: 10 computed examples (gas phase, electronic energies; closed-shell steps only; machine-learned potential, ±0.6 kcal/mol)

barrier, reaction energy in kcal/mol
CPC1(C)CNN1C | CPC1(C)[CH-]N[NH+]1C | 77.2 | 64.2
CC1=CCC(=O)NC1 | CC1=CC=C([O-])[NH2+]C1 | 75.9 | 35.5
CC1=CC(C)N(C)SN1 | CC1=CC(C)[NH+](C)S[N-]1 | 52.6 | 28.6
C=C1C(C)=CCC(C)(F)N1O | C=C1[C-](C)C=CC(C)(F)[NH+]1O | 67.7 | 46.8
NC1=NC(=S)CB1 | NC1=[NH+]C(=S)C=[BH-]1 | 69.8 | -6.7
C=C1NCC(C)(C)NO1 | C=C1[N-]CC(C)(C)[NH2+]O1 | 45.4 | 45.0
C=CC1=NN(C)C(Cl)CC1 | C=CC1=N[NH+](C)C(Cl)[CH-]C1 | 83.5 | 78.1
C[C@H]1NCC[C@@H](O)[C@@H]1[SiH3] | C[C@H]1[NH2+]C[CH-][C@@H](O)[C@@H]1[SiH3] | 72.1 | 65.7
C=C(C)C1=C(C)NCC=C1Cl | C=C(C)C1C(Cl)=C[CH-][NH+]=C1C | 49.0 | 19.2
CC1=C(O)CC(F)O1 | CC1=C(O)[CH-]C(F)[OH+]1 | 85.4 | 74.1